Loss of hydrogen sulfide, calculated (gas phase, no zero-point energy; products apart; closed-shell steps only; ±0.6 kcal/mol)

reaction energy, barrier in kcal/mol
C/C=C(\O)C(N)S>>C/C=C(\O)C=N.S  16.7  29.8
OCC1=NCC(S)O1>>OCc1ncco1.S  8.2  63.3
F[C@@H]1C([SiH3])=CN[C@@H]1S>>FC1C=NC=C1[SiH3].S  21.8  51.7
O=C1CC(S)CCN1>>O=C1CC=CCN1.S  19.9  71.7
C/C(=N\C(=O)Br)C(O)S>>C/C(C=O)=N\C(=O)Br.S  14.6  52.2
S[C@@H]1CN2CCC[C@@H]2N1>>C1=NC2CCCN2C1.S  11.1  47.4